Easiest calculated reactions found for C=C=O, by partner (gas phase, electronic energies; reactants and products apart; machine-learned potential)

| partner | products | barrier (kcal/mol) | reaction energy (kcal/mol) |
|---|---|---|---|
| performic acid | C=O.O=CO.[C-]#[O+] | 17.9 ± 0.3 | -61.6 ± 0.3 |
| aniline | CC(=O)C1C=CC=CC1=N | 34.5 ± 0.7 | -0.2 ± 0.7 |
| phosphine | O=CCP | 44.3 ± 0.3 | -23.6 ± 0.3 |
| 2-methoxybutadiene | C=C(OC)C1CC(=O)C1 | 25.5 ± 0.4 | -23.8 ± 0.4 |
| hydrogen cyanide | O=C1CC=N1 | 40.4 ± 0.4 | -6.9 ± 0.3 |
| hydrazoic acid | CC(=O)N=[N+]=[N-] | 24.7 ± 0.4 | -34.6 ± 0.4 |
| cyclopentadiene | O=C1C[C@H]2C=CC[C@@H]12 | 22.4 ± 0.5 | -22.8 ± 0.3 |
| hydrogen fluoride | CC(=O)F | 30.0 ± 0.3 | -31.7 ± 0.3 |
| boron trifluoride | O=C(F)CB(F)F | 15.8 ± 0.5 | 0.9 ± 0.5 |
| N,N-dimethylvinylamine | C#CO.C=CN(C)C | 38.3 ± 0.6 | 33.6 ± 0.6 |